Reactions found by calculation (gas phase, no zero-point energy; reactants and products apart; ±0.7 kcal/mol)

C[CH:1](/C(C=S)=[N:4]/CO)[CH2:2][OH:3] → C/[CH:1]=C(\C=S)[NH:4]CO.[CH2:2]=[O:3] (loss of formaldehyde): broken C1–C2, O3–H5; formed N4–H5; barrier 33 kcal/mol   ΔE +11 kcal/mol

CC(CO)/[C:1](=N/[CH2:4]O)[CH:2]=[S:3] → C[C@@H](CO)[C@@:1]1(/N=[CH:4]/O)[CH2:2][S:3]1 (rearrangement): broken C4–H5; formed C1–S3, C2–H5; barrier 37 kcal/mol   ΔE -19 kcal/mol

CC(CO)/C(C=S)=[N:1]/[CH2:2][OH:3] → CC(CO)C(C=S)=[NH:1].[CH2:2]=[O:3] (loss of formaldehyde): broken N1–C2, O3–H4; formed N1–H4; barrier 44 kcal/mol   ΔE +12 kcal/mol

C[CH:1](CO)/C(C=S)=[N:2]/CO → C/[C:1](CO)=C(/C=S)[NH:2]CO ([1,3] hydrogen shift): broken C1–H3; formed N2–H3; barrier 66 kcal/mol   ΔE -5 kcal/mol

C[CH:1](/C(C=S)=N/CO)[CH2:2][OH:3] → C[CH2:1]/C(C=S)=N/CO.[CH2:2]=[O:3] (loss of formaldehyde): broken C1–C2, O3–H4; formed C1–H4; barrier 89 kcal/mol   ΔE +17 kcal/mol

---

CC(Br)[C:2]1=[CH:3]S1.CC1=NCC1[OH:1] → CC1=NC[C@H]1[O:1][C@@H:3]1S[C@H:2]1[C@H](C)Br (addition): broken O1–H4; formed O1–C3, H4–C2; barrier 28 kcal/mol   ΔE -51 kcal/mol

---

CS[C@@:2]1([Cl:3])O[C@@H]2C(=[CH2:1])[C@@H:5]2[O:4]1 → CS[C:2](OC1C([CH2:1][Cl:3])=[CH:5]1)=[O:4] (rearrangement): broken C2–Cl3, O4–C5; formed C1–Cl3; barrier 18 kcal/mol   ΔE -21 kcal/mol

C=C1[C@H]2[C@@H]1O[C@:1](Cl)([S:2][CH3:3])[O:4]2 → C=C1[C@H]2[C@@H]1O[C@:1](Cl)([CH3:3])[S:2][O:4]2 (rearrangement): broken C1–O4, S2–C3; formed C1–C3, S2–O4; barrier 75 kcal/mol   ΔE +9 kcal/mol

C=C1[C@@H]2O[C@@:2](Cl)([S:3][CH3:4])[O:1][C@H]12 → C=C1[C@H](O[C:2](Cl)=[S:3])[C@@H]1[O:1][CH3:4] (rearrangement): broken O1–C2, S3–C4; formed O1–C4; barrier 81 kcal/mol   ΔE +9 kcal/mol